Computed reactions, easiest found (electronic energies, gas phase; closed-shell steps only)

C=C1N=CCC1(O)CC#CC

| product | reaction energy (eV) | barrier (eV) |
|---|---|---|
| C=C/N=C1/CC1(O)CC#CC | 1.85 ± 0.03 | 3.17 ± 0.09 |
| C=C(/N=C\C)C(=O)CC#CC | 0.38 ± 0.03 | 3.82 ± 0.03 |